Isomers, calculated energies in kcal/mol (electronic energies, gas phase; best shapes found; machine-learned potential)

CC[C@H](C)C(=O)[C@@H](C)O < CC/C(C)=C(\O)C(C)O < CC[C@@H]1C[C@@]1(O)[C@@H](C)O
0, 12 ± 1, 22 ± 1

---

OCC1N=CCO1 ≈ C1N[C@H]2CO[C@@H]1O2 ≈ COC1COC=N1 < NC1COC=CO1 < C1O[C@@H]2CO[C@H]1N2 < OCC1NC=CO1 < O=CCOC1CN1
0, 0, 0, 3 ± 1, 5 ± 1, 7 ± 1, 26 ± 1

---

Nc1ccc(CN[O-])cc1 < Nc1ccc(C[N-]O)cc1 < NC1=CC2ONCC2=C[CH-]1
0, 11 ± 1, 15 ± 1

---

C=C1C(=O)CC1(C)OC < CC12CC(O)=C1CCO2 < C=C1C(O)=CC1(C)OC
0, 4 ± 1, 11 ± 1

---

C=C(F)C(=S)OC < CO/C(F)=C\C=S < C=C(OC)C(F)=S < COC1(F)CC1=S < COC1(F)C=C1S
0, 5 ± 1, 6 ± 1, 32 ± 1, 36 ± 1

---

CC1=NSCC(=O)C1 < C=C1CC(=O)CSN1 < CC(=N)CC(=O)C=S < C=C(O)CC(=C)N=S < OC12C=C(C1)NSC2
0, 9 ± 1, 13 ± 1, 45 ± 2, 67 ± 1

---

O=C1SNNC1F < N=C/C([O-])=S(#[NH+])\F < OC1=C(F)NNS1 < O=C1C(F)N[NH+]1[S-] < O=C=C(F)NNS
0, 22 ± 1, 26 ± 1, 38 ± 1, 43 ± 1

---

C[C@@H]1CC=C(N[SiH3])[C@@H]1O < CC1CC=C(N[SiH3])OC1 < CC(CO)CC=C=N[SiH3] < CC(CO)CC([SiH3])=C=N < CC(CO)CC#CN[SiH3] < C[C@@H]1CO[C@H]([C]N[SiH3])C1
0, 1 ± 1, 25 ± 1, 35 ± 1, 37 ± 1, 44 ± 1

---

CCN(C)NC(=O)Cl < CN1CCC(O)(Cl)N1 < CN(N)CCC(=O)Cl
0, 8 ± 1, 9 ± 1

---

CO/C([O-])=C\NO < COC(=O)CN[O-] < COC(=O)C[N-]O
0, 11 ± 1, 22 ± 1